Computed reactions, easiest found (gas phase, no zero-point energy; reactants and products apart; closed-shell steps only; from a machine-learned potential, ±0.6 kcal/mol)

From CP(C)C.O=C/C=C\Br
  CP(C)CC(Br)/C=C\O   ΔE = -18 kcal/mol; Ea = 55 kcal/mol

---

From CO.NC(=O)/C=C\C=O
  COC(/C=C\O)C(N)=O   ΔE = -13 kcal/mol; Ea = 21 kcal/mol
  COC(O)/C=C\C(N)=O   ΔE = -15 kcal/mol; Ea = 35 kcal/mol
  COC(N)(O)/C=C\C=O   ΔE = 2 kcal/mol; Ea = 38 kcal/mol

---

From CNCN(C)CO
  C=O.CNCNC   ΔE = 22 kcal/mol; Ea = 42 kcal/mol
  C=NCO.CNC   ΔE = 23 kcal/mol; Ea = 89 kcal/mol

---

From C/C=[BH-]\C#[O+]
  C=CBC=O   ΔE = 15 kcal/mol; Ea = 49 kcal/mol